Isomers, calculated energies in kcal/mol (gas phase, no zero-point energy; best shapes found; ±0.6 kcal/mol)

C/C(=N/C=O)C(C)O < CC(=N)C(C)(O)C=O < C/C(O)=C(C)\N=C\O < CC1=N[C@H](O)[C@@]1(C)O < C=C1N[C@H](O)[C@@]1(C)O
0.0, 0.6, 5.1, 15.6, 17.5

---

CC1=C[SiH2]P(O)N1 < CC1=NP(O)[SiH2]C1 < C/C(N)=C/[SiH2]P=O < C[C-]1C[SiH]=P(O)=[NH+]1 < CC(=N)/C=[SiH]\PO
0.0, 4.1, 26.1, 30.6, 34.6

---

N=C1OCCC1(N)N < N=COCCC(=N)N < N#CC(N)(N)CCO < NC1(N)C=NOCC1
0.0, 6.0, 8.6, 42.1

---

S/C=C\c1ccccc1 < S=CCc1ccccc1 < S=C/C=C1/C=CC=CC1 < S=C/C=C1\C=CC=CC1 < S=C[C@H]1C2=CC=CC[C@H]21
0.0, 1.3, 24.2, 25.4, 63.3

---

C=C=C(C)[Si]([SiH3])(S)CC < C=C=C(S)[Si](C)([SiH3])CC < CC[Si](C)([SiH3])C1=C(C)S1
0.0, 16.7, 22.7

---

C/C(F)=C(C)/N=C/CCl < C/C(F)=C(C)/N=C\CCl < CC1(F)C/C1=N\CCCl
0.0, 0.9, 23.0